Calculated barriers for different R in [R]C1COC1=O (retro-[2+2] cycloaddition) (gas phase, electronic energies; products apart; lowest routes found)

R = isopropyl: CC(C)C1COC1=O → C=CC(C)C.O=C=O

R,barrier / kJ/mol,reaction energy / kJ/mol
nitro,158 ± 2,-82 ± 2
carboxy,158 ± 2,-70 ± 1
formyl,158 ± 1,-74 ± 1
acetyl,161 ± 1,-60 ± 1
cyano,164 ± 2,-80 ± 2
methoxycarbonyl,165 ± 2,-67 ± 2
carbamoyl,169 ± 2,-53 ± 2
dihydroxyboryl,170 ± 2,-44 ± 2
4-cyanophenyl,170 ± 4,-70 ± 4
4-pyridyl,170 ± 3,-69 ± 3
ethynyl,170 ± 1,-73 ± 1
acetamido,170 ± 3,-75 ± 3
vinyl,170 ± 1,-73 ± 1
hydroxy,172 ± 1,-82 ± 1
isopropenyl,172 ± 1,-70 ± 1
mercapto,172 ± 2,-67 ± 2
propynyl,172 ± 2,-70 ± 1
4-chlorophenyl,173 ± 4,-67 ± 4
silyl,173 ± 2,-51 ± 2
phenyl,173 ± 2,-65 ± 2
4-methylphenyl,174 ± 2,-65 ± 2
4-fluorophenyl,174 ± 4,-67 ± 4
trimethylsilyl,175 ± 3,-41 ± 3
2-thienyl,175 ± 3,-72 ± 3
hydroxymethyl,175 ± 1,-48 ± 1
4-aminophenyl,175 ± 4,-65 ± 4
aminomethyl,175 ± 2,-46 ± 2
difluoromethyl,176 ± 2,-58 ± 2
fluoromethyl,176 ± 2,-55 ± 2
methylsulfinyl,177 ± 3,-60 ± 2
trifluoromethyl,177 ± 3,-64 ± 3
methoxymethyl,177 ± 1,-49 ± 1
methylsulfonyl,178 ± 3,-57 ± 3
2-oxopropyl,179 ± 2,-47 ± 2
cyanomethyl,179 ± 2,-61 ± 2
chloromethyl,179 ± 2,-55 ± 2
2-furyl,179 ± 2,-73 ± 2
methyl,179 ± 1,-54 ± 1
dimethylphosphino,180 ± 3,-45 ± 2
H,180 ± 1,-50 ± 1
methylthio,181 ± 2,-67 ± 2
allyl,181 ± 2,-51 ± 1
cyclobutyl,181 ± 2,-51 ± 2
dimethylamino,182 ± 2,-79 ± 2
amino,182 ± 2,-76 ± 2
isopropyl,182 ± 1,-49 ± 1
methoxy,182 ± 1,-83 ± 1
chloro,182 ± 2,-71 ± 2
cyclopropyl,182 ± 2,-56 ± 1
bromo,183 ± 2,-66 ± 2
oxiranyl,183 ± 2,-57 ± 1
ethyl,184 ± 1,-51 ± 1
2-hydroxyethyl,184 ± 1,-53 ± 1
tert-butyl,184 ± 2,-48 ± 2
fluoro,186 ± 2,-80 ± 2
phenoxy,186 ± 2,-74 ± 2
acetoxy,186 ± 2,-72 ± 2
carboxymethyl,187 ± 2,-50 ± 2
trifluoromethoxy,188 ± 3,-79 ± 3
benzyl,190 ± 2,-50 ± 2
propargyl,191 ± 2,-54 ± 1